Isomers, calculated energies in kcal/mol (gas phase, no zero-point energy; best shapes found; from a machine-learned potential, ±0.6 kcal/mol)

C=COP(CC)OC < COP(C)CCC=O < COP1COC(C)C1 < COP1CCCOC1 < C=COCP(C)OC
0.0, 4.0, 4.9, 9.7, 23.9

COCCCOC=O < CO[C@@H]1CCO[C@H]1O < O=CCOCCCO
0.0, 4.8, 13.1